Lowest calculated barriers found (electronic energies, gas phase; products apart; closed-shell steps only)

From C=C[SiH2]OC=O

| product | reaction energy (kJ/mol) | barrier (kJ/mol) |
|---|---|---|
| C=C[SiH]=O.C=O | +198 ± 2 | 252 ± 2 |
| O=COCC=[SiH2] | +234 ± 2 | 257 ± 2 |
| C=C[SiH2]O.[C-]#[O+] | +36 ± 2 | 276 ± 2 |
| C1[C@@H]2O[SiH2][C@H]1O2 | +137 ± 2 | 347 ± 2 |


From CC(=C=C(Br)Br)C=S

| product | reaction energy (kJ/mol) | barrier (kJ/mol) |
|---|---|---|
| C/C(C#CBr)=C/SBr | +16 ± 2 | 151 ± 2 |
| Br.C=C(C#CBr)C=S | +98 ± 3 | 212 ± 9 |